Calculated reactions, lowest barriers found (gas phase, electronic energies; reactants and products apart; closed-shell steps only; from a machine-learned potential)

CC(C)[C@H]1CC=C=C[C@@H]1C

| product | reaction energy (kcal/mol) | barrier (kcal/mol) | kind |
|---|---|---|---|
| C#C[C@H]1C[C@H](C(C)C)[C@H]1C | -7.1 ± 0.4 | 61.9 ± 2.0 | [1,3] shift of a group |

---

C1CNSSC1.CCC(Cl)CC

| product | reaction energy (kcal/mol) | barrier (kcal/mol) | kind |
|---|---|---|---|
| C1=NSSCC1.CCCCC.Cl | 16.4 ± 0.8 | 66.7 ± 0.9 | loss of hydrogen chloride |

---

FC(F)(Br)[C@H]1[SiH2][C@@H]1Cl

| product | reaction energy (kcal/mol) | barrier (kcal/mol) | kind |
|---|---|---|---|
| FC(F)=CC(Cl)[SiH2]Br | -40.9 ± 0.6 | 31.2 ± 0.6 |  |
| F[SiH2]C(Cl)/C=C(\F)Br | -51.0 ± 0.6 | 33.9 ± 0.6 |  |
| FC(F)(Br)/C=C/[SiH2]Cl | -46.7 ± 0.6 | 46.4 ± 0.6 |  |
| Br.FC(F)=C1[SiH2]C1Cl | 28.5 ± 0.6 | 54.2 ± 0.6 | loss of hydrogen bromide |

---

C=CC(S)(S)Br.O=CCB(O)S

| product | reaction energy (kcal/mol) | barrier (kcal/mol) | kind |
|---|---|---|---|
| CC(O/C=C/B(O)S)C(S)(S)Br | -12.5 ± 0.9 | 39.7 ± 0.8 | addition |
| CC(SB(O)CC=O)C(S)(S)Br | -23.1 ± 0.9 | 47.0 ± 0.8 | addition |
| O=CCB(O)SCCC(S)(S)Br | -25.3 ± 0.8 | 48.1 ± 0.8 | addition |
| O=CCB(S)OCCC(S)(S)Br | -13.8 ± 0.8 | 51.7 ± 0.8 | addition |
| C=CC(S)(S)Br.O/C=C\B(O)S | 3.6 ± 0.8 | 57.3 ± 0.9 | hydrogen shift, carried by another molecule |
| O=CC(CCC(S)(S)Br)B(O)S | -22.4 ± 0.8 | 67.2 ± 0.9 | addition |

---

N#CC1=C(S)CCC1

| product | reaction energy (kcal/mol) | barrier (kcal/mol) | kind |
|---|---|---|---|
| N=C=C1CCCC1=S | 21.6 ± 0.6 | 38.0 ± 0.6 | [1,5] hydrogen shift |
| N#CC1CCCC1=S | 5.1 ± 0.6 | 55.4 ± 0.6 |  |
| N#C[C@]12CCC[C@H]1S2 | 3.0 ± 0.6 | 55.6 ± 2.1 |  |

---

C1CC2CN2N1.CSNC=O

| product | reaction energy (kcal/mol) | barrier (kcal/mol) | kind |
|---|---|---|---|
| CSN[C@H](O)N1CC[C@@H]2CN21 | -3.9 ± 0.8 | 40.0 ± 0.8 | addition |
| CSN[C@H](O)[C@]12CCNN1C2 | -5.8 ± 0.8 | 79.2 ± 0.8 | addition |